Computed reactions and barriers (gas phase, electronic energies; products apart; closed-shell steps only)

C[C:1]1([CH3:2])C[B:3]1S → C[C:1](C[BH:3]S)=[CH2:2] (rearrangement): broken C1-B3, C2-H4; formed B3-H4; reaction energy -14.0 ± 0.4 kcal/mol   Ea = 25.4 ± 0.4 kcal/mol

C[C:1]1(C)C[B:2]1[SH:3] → C[CH:1](C)C[B:2]=[S:3] (rearrangement): broken C1-B2, S3-H4; formed C1-H4; reaction energy -33.4 ± 0.4 kcal/mol   Ea = 33.3 ± 0.4 kcal/mol

C[C:1]1(C)[CH2:2][B:3]1S → C[C:1](C)=[CH:2][BH:3]S (rearrangement): broken C1-B3, C2-H4; formed B3-H4; reaction energy -18.1 ± 0.4 kcal/mol   Ea = 58.3 ± 0.4 kcal/mol

---

C=C=NN=C=C=[C:1]=[CH:2][CH3:3] → C=C=NN=C=C=[C:1]1[CH2:2][CH2:3]1 (rearrangement): broken C3-H4; formed C1-C3, C2-H4; reaction energy 11.7 ± 0.7 kcal/mol   Ea = 73.7 ± 0.7 kcal/mol

---

C[C:1](C)(C(F)=[O:2])[O:3][NH2:4] → C[C:1](C)=C(F)[OH:2].[O:3]=[NH:4] (fragmentation): broken C1-O3, N4-H5; formed O2-H5; reaction energy 49.5 ± 0.6 kcal/mol   Ea = 56.3 ± 0.6 kcal/mol

C[C:2](C(=O)F)([CH3:1])[O:3]N → C[C:2](C(=O)F)=[CH2:1].N[OH:3] (fragmentation): broken C1-H4, C2-O3; formed O3-H4; reaction energy 17.3 ± 0.6 kcal/mol   Ea = 63.4 ± 0.6 kcal/mol

---

C[C:2]1(C)[BH2-:1][NH+:3]1[CH2:4][OH:5] → C[CH:2](C)[NH:3][BH2:1].[CH2:4]=[O:5] (loss of formaldehyde): broken B1-C2, N3-C4, O5-H6; formed C2-H6; reaction energy -7.1 ± 0.5 kcal/mol   Ea = 62.2 ± 0.5 kcal/mol

---

C/C(C(O)C(=O)[CH:2]=S)=[N:1]\C → CC1=[N+:1](C)[C@@H:2]([S-])C(=O)[C@@H]1O (ring closure (ring of 5)): formed N1-C2; reaction energy -0.4 ± 0.7 kcal/mol   Ea = 7.5 ± 0.7 kcal/mol

C/N=C(\C)C(C(=O)[CH:2]=[S:3])[OH:1] → C/N=C(\C)[C@@H]1C(=O)[C@H:2]([SH:3])[O:1]1 (rearrangement): broken O1-H4; formed O1-C2, S3-H4; reaction energy 10.2 ± 0.7 kcal/mol   Ea = 45.9 ± 0.8 kcal/mol

C/N=[C:1](\[CH3:2])[CH:3](O)C(C=S)=[O:4] → CN=[C:1]=[CH2:2].O/[CH:3]=C(\C=S)[OH:4] (fragmentation): broken C1-C3, C2-H5; formed O4-H5; reaction energy 33.9 ± 0.7 kcal/mol   Ea = 61.8 ± 0.7 kcal/mol

C/N=C(\C)C(C(=O)[CH:2]=[S:3])[OH:1] → C/N=C(\C)C1C(=O)[CH2:2][S:3][O:1]1 (rearrangement): broken O1-H4; formed O1-S3, C2-H4; reaction energy 2.5 ± 0.7 kcal/mol   Ea = 69.8 ± 0.7 kcal/mol

C/N=C(\C)C(O)C(=[O:1])[CH:2]=S → C/N=C(\C)C(O)C([OH:1])=[C:2]=S ([1,3] hydrogen shift): broken C2-H3; formed O1-H3; reaction energy 12.4 ± 0.7 kcal/mol   Ea = 70.8 ± 2.1 kcal/mol

---

Cl[C@H]1COC[C@@:3]1([N:2]=C=[CH2:1])[NH2:4] → C([CH3:1])#[N:2].ClC1COC[C:3]1=[NH:4] (fragmentation): broken N2-C3, N4-H5; formed C1-H5; reaction energy -8.0 ± 0.7 kcal/mol   Ea = 25.6 ± 0.7 kcal/mol

N[C@:3]1([N:2]=C=[CH2:1])COC[C@@H:4]1Cl → C([CH3:1])#[N:2].N[C:3]1=[C:4](Cl)COC1 (fragmentation): broken N2-C3, C4-H5; formed C1-H5; reaction energy -9.0 ± 0.7 kcal/mol   Ea = 30.8 ± 0.7 kcal/mol

N[C@@:3]1([N:2]=C=[CH2:1])[C@@H](Cl)CO[CH2:4]1 → C([CH3:1])#[N:2].N[C:3]1=[CH:4]OCC1Cl (fragmentation): broken N2-C3, C4-H5; formed C1-H5; reaction energy -9.4 ± 0.7 kcal/mol   Ea = 33.0 ± 0.7 kcal/mol

C=C=N[C@@]1(N)CO[CH2:1][C@@H:2]1[Cl:3] → C=C=NC1(N)CO[CH:1]=[CH:2]1.[ClH:3] (loss of hydrogen chloride): broken C1-H4, C2-Cl3; formed Cl3-H4; reaction energy 15.9 ± 0.7 kcal/mol   Ea = 59.6 ± 0.7 kcal/mol

---

O=CC(CN[SH:2])=[O:1] → O=CC(CN[S-:2])=[OH+:1] ([1,5] hydrogen shift): broken S2-H3; formed O1-H3; reaction energy 21.2 ± 2.1 kcal/mol   Ea = 22.7 ± 0.5 kcal/mol

O=C(CN[SH:3])[CH:2]=[O:1] → O=C1CN[S:3][CH:2]1[OH:1] (rearrangement): broken S3-H4; formed O1-H4, C2-S3; reaction energy -11.3 ± 0.5 kcal/mol   Ea = 41.3 ± 0.6 kcal/mol

---

NC(=O)O[C:2]1([CH3:1])C[BH:3]1 → NC(=O)O[C:2](C[BH2:3])=[CH2:1] (rearrangement): broken C1-H4, C2-B3; formed B3-H4; reaction energy -12.7 ± 0.6 kcal/mol   Ea = 15.8 ± 0.6 kcal/mol

CC1(OC([NH2:1])=[O:2])BC1 → CC1(OC(=[NH:1])[OH:2])BC1 ([1,3] hydrogen shift): broken N1-H3; formed O2-H3; reaction energy 18.4 ± 0.6 kcal/mol   Ea = 51.6 ± 0.6 kcal/mol